Easiest reactions found, calculated (electronic energies, gas phase; products apart; closed-shell steps only)

Start: CC/C=C1\COCCC1=C=O

| product | reaction energy (kJ/mol) | barrier (kJ/mol) | kind |
|---|---|---|---|
| CCC1C(=O)C2=C1COCC2 | -8 ± 2 | 113 ± 2 | ring closure (ring of 4) |
| C=C(CCC)C(=C=O)CC=O | -12 ± 2 | 259 ± 2 |  |
| O=CC1=C(C2CC2)COCC1 | +11 ± 2 | 300 ± 2 |  |
| CCCC12COCC=C1C2=O | +147 ± 2 | 356 ± 9 |  |

Start: COC(S)C(=O)ONO

| product | reaction energy (kJ/mol) | barrier (kJ/mol) | kind |
|---|---|---|---|
| COC(S)C(=O)O.N=O | -12 ± 3 | 70 ± 3 |  |
| CO[C@H]1S[C@@]1(O)ONO | +84 ± 3 | 166 ± 3 |  |
| CO.O=C(C=S)ONO | +81 ± 3 | 167 ± 3 | loss of methanol |
| CO/C(S)=C(/O)ONO | +95 ± 3 | 311 ± 3 | [1,3] hydrogen shift |

Start: CC(C)CN(P)C#N

| product | reaction energy (kJ/mol) | barrier (kJ/mol) | kind |
|---|---|---|---|
| C=C(C)C.N=C=NP | +82 ± 2 | 229 ± 2 |  |
| CC(C)CN([PH-])C#[NH+] | +182 ± 9 | 262 ± 2 | [1,4] hydrogen shift |
| CC(C)CN=C=NP | +15 ± 2 | 277 ± 2 | [1,3] shift of a group |
| CC1(C)CN(P)[C]N1 | +67 ± 2 | 307 ± 2 |  |
| CCC(C)N=C=NP | +11 ± 2 | 342 ± 2 |  |
| CC1CC(=N)N(P)C1 | -61 ± 2 | 366 ± 2 |  |

Start: C[C@H]1CCCC[C@@]1(O)Cl

| product | reaction energy (kJ/mol) | barrier (kJ/mol) | kind |
|---|---|---|---|
| CC1CCCCC1=O.Cl | +42 ± 3 | 124 ± 3 | loss of hydrogen chloride |
| CC1=C(Cl)CCCC1.O | +67 ± 3 | 342 ± 3 | loss of water |
| CCCCCCC(=O)Cl | +33 ± 3 | 372 ± 3 |  |
| CCCCC(C)C(=O)Cl | +28 ± 3 | 373 ± 3 |  |

Start: C[C@H](F)[C@](C)(S)CCON

| product | reaction energy (kJ/mol) | barrier (kJ/mol) | kind |
|---|---|---|---|
| C/C(F)=C(\C)CCON.S | +82 ± 3 | 296 ± 3 | loss of hydrogen sulfide |
| CC(=S)C(C)F.CCON | +81 ± 3 | 352 ± 3 |  |

Start: C=CC1=CC(Br)(C=C)OC1

| product | reaction energy (kJ/mol) | barrier (kJ/mol) | kind |
|---|---|---|---|
| Br.C=Cc1coc(C=C)c1 | +4 ± 3 | 81 ± 3 | loss of hydrogen bromide |
| C=CC1=CO/C(=C/C)C1Br | -17 ± 3 | 245 ± 3 |  |
| C=C=C(Br)/C=C(/C=C)CO | +118 ± 3 | 356 ± 3 |  |